Easiest reactions found, calculated (gas phase, no zero-point energy; relative to separate molecules; products in contact; ±0.8 kcal/mol)

Reactant: CC(S)OCCl.CN=C1CC1
Product: CC/C(=N/C)SC(C)OCCl
Barrier: 50 kcal/mol
Reaction energy: -43 kcal/mol

Reactant: CC(S)OCCl.CN=C1CC1
Product: CC/C(=N\C)SC(C)OCCl
Barrier: 59 kcal/mol
Reaction energy: -43 kcal/mol

Reactant: CC(S)OCCl.CN=C1CC1
Product: CC(OCCl)SN(C)C1CC1
Barrier: 69 kcal/mol
Reaction energy: -19 kcal/mol

Reactant: CC(=O)/C=C(\[O-])CS(C)(=O)=O
Product: C=S(=O)([O-])CC(=O)CC(C)=O
Barrier: 36 kcal/mol
Reaction energy: 28 kcal/mol

Reactant: CC(=O)/C=C(\[O-])CS(C)(=O)=O
Product: CC(=O)C1CC1=O.CS(=O)[O-]
Barrier: 59 kcal/mol
Reaction energy: 43 kcal/mol

Reactant: CC(=O)/C=C(\[O-])CS(C)(=O)=O
Product: CC(=O)CC(=O)C=S(C)(=O)[O-]
Barrier: 61 kcal/mol
Reaction energy: 4 kcal/mol

Reactant: CC(=O)/C=C(\[O-])CS(C)(=O)=O
Product: C=S(=O)(O)C/C([O-])=C/C(C)=O
Barrier: 63 kcal/mol
Reaction energy: 49 kcal/mol

Reactant: CC(=O)/C=C(\[O-])CS(C)(=O)=O
Product: CC(=O)C(C)C(=O)CS(=O)[O-]
Barrier: 68 kcal/mol
Reaction energy: -8 kcal/mol

Reactant: CC(=O)/C=C(\[O-])CS(C)(=O)=O
Product: CC(=O)/C=C(\[O-])C=S(C)(=O)O
Barrier: 72 kcal/mol
Reaction energy: 57 kcal/mol